Calculated start, saddle point and product (gas phase, no zero-point energy; machine-learned potential, ±4 kJ/mol)

C[Si](C)(C)NC(=O)O → C[Si](C)(C)OC(=N)O ([1,3] shift of a group)

Start (Å)
O 2.646 -1.945 -1.040
C 1.925 -0.836 -0.740
O 2.356 0.286 -0.894
N 0.696 -1.140 -0.262
Si -0.482 0.093 0.183
C 0.190 1.123 1.573
C -1.973 -0.886 0.718
C -0.869 1.144 -1.296
H 3.492 -1.620 -1.368
H 0.500 -2.125 -0.194
H -0.514 1.916 1.838
H 0.370 0.520 2.462
H 1.130 1.587 1.275
H -1.746 -1.553 1.551
H -2.766 -0.211 1.043
H -2.369 -1.485 -0.104
H -1.648 1.870 -1.058
H -1.220 0.536 -2.131
H 0.019 1.685 -1.618

Saddle point (Å), 113 kJ/mol above the start
O 2.704 -1.938 -0.860
C 1.610 -1.264 -0.533
O 1.395 -0.082 -0.977
N 0.664 -1.682 0.238
Si -0.254 0.131 0.015
C 0.328 0.949 1.585
C -1.923 -0.702 0.259
C -0.723 1.479 -1.213
H 3.222 -1.373 -1.445
H 0.697 -2.594 0.660
H -0.446 1.633 1.939
H 0.532 0.231 2.378
H 1.230 1.536 1.409
H -1.918 -1.366 1.124
H -2.711 0.041 0.388
H -2.183 -1.303 -0.616
H -1.586 2.039 -0.848
H -1.001 1.049 -2.178
H 0.098 2.173 -1.386

Product (Å), 41 kJ/mol from the start
O 2.441 -2.100 -0.926
C 1.426 -1.586 -0.203
O 0.953 -0.461 -0.740
N 0.966 -2.099 0.856
Si -0.341 0.403 -0.060
C 0.135 1.018 1.620
C -1.854 -0.665 -0.033
C -0.526 1.806 -1.260
H 2.584 -1.518 -1.678
H 1.471 -2.949 1.079
H -0.661 1.640 2.033
H 0.309 0.183 2.296
H 1.041 1.624 1.575
H -1.744 -1.465 0.696
H -2.733 -0.071 0.227
H -2.032 -1.111 -1.012
H -1.317 2.484 -0.938
H -0.780 1.445 -2.257
H 0.398 2.381 -1.334

Bond lengths, start to saddle to product (Å; atoms in order): N4–Si5 1.76, 2.04, 2.97; O3–Si5 3.04, 1.94, 1.70


COc1ccc(N(CCl)C(=O)O)cc1 → COc1ccc(NCCl)cc1.O=C=O (loss of carbon dioxide)

Start (Å)
O 3.170 -0.174 -0.355
C 2.761 -1.362 -0.836
O 3.539 -2.240 -1.090
N 1.393 -1.467 -1.047
C 0.891 -2.733 -1.455
Cl 0.402 -3.776 -0.059
C 0.465 -0.489 -0.575
C 0.169 -0.383 0.777
C -0.746 0.566 1.230
C -1.380 1.401 0.312
O -2.289 2.348 0.640
C -2.605 2.492 2.014
C -1.090 1.290 -1.052
C -0.171 0.354 -1.489
H 2.413 0.402 -0.203
H -0.006 -2.607 -2.049
H 1.665 -3.275 -1.983
H 0.653 -1.047 1.480
H -0.955 0.635 2.286
H -3.029 1.572 2.418
H -1.725 2.774 2.592
H -3.343 3.286 2.066
H -1.592 1.950 -1.743
H 0.065 0.268 -2.541

Saddle point (Å), 176 kJ/mol above the start
O 3.672 -0.480 -1.245
C 2.922 -1.146 -0.449
O 3.041 -1.746 0.570
N 1.574 -0.980 -1.255
C 1.146 -2.192 -1.936
Cl 0.453 -3.405 -0.837
C 0.519 -0.232 -0.614
C 0.276 -0.351 0.743
C -0.750 0.389 1.332
C -1.533 1.231 0.549
O -2.551 1.991 1.023
C -2.807 1.929 2.414
C -1.288 1.339 -0.822
C -0.263 0.614 -1.399
H 2.530 -0.367 -1.825
H 0.376 -1.939 -2.657
H 2.005 -2.641 -2.424
H 0.884 -1.012 1.343
H -0.920 0.293 2.392
H -3.084 0.919 2.720
H -1.939 2.259 2.988
H -3.638 2.604 2.594
H -1.903 2.003 -1.410
H -0.060 0.707 -2.457

Product (Å), -32 kJ/mol from the start
O 3.664 0.257 -0.665
C 3.205 0.279 0.402
O 2.756 0.314 1.469
N 1.118 -1.277 -1.836
C 1.272 -2.637 -1.549
Cl 2.385 -3.012 -0.121
C 0.329 -0.444 -1.019
C -0.265 -0.864 0.163
C -1.145 -0.032 0.862
C -1.413 1.245 0.388
O -2.285 2.124 0.953
C -2.910 1.733 2.157
C -0.773 1.698 -0.769
C 0.076 0.861 -1.463
H 1.949 -0.825 -2.192
H 0.321 -3.082 -1.280
H 1.729 -3.149 -2.385
H -0.049 -1.843 0.567
H -1.607 -0.394 1.769
H -3.524 0.841 2.015
H -2.175 1.541 2.940
H -3.541 2.566 2.447
H -0.985 2.695 -1.126
H 0.529 1.191 -2.388

Changing bonds at start, saddle and product (Å; atoms numbered as listed): O1–H15 0.96, 1.29, 2.54; C2–N4 1.39, 1.58, 3.43; N4–H15 2.29, 1.27, 1.01


COC(OO)/C(C#N)=N/F → COC(=O)/C(C#N)=N/F.O (loss of water)

Start (Å)
C 0.614 0.931 -1.908
O 0.822 0.044 -0.812
C -0.280 -0.108 -0.003
O -0.572 1.034 0.781
O -1.486 1.855 0.009
C 0.065 -1.186 0.989
C 1.218 -1.041 1.829
N 2.144 -0.900 2.505
N -0.726 -2.190 1.017
F -0.302 -3.104 1.969
H 0.476 1.951 -1.556
H -0.260 0.624 -2.484
H 1.503 0.866 -2.524
H -1.178 -0.382 -0.562
H -2.222 1.904 0.631

Saddle point (Å), 194 kJ/mol above the start
C 0.781 1.178 -1.697
O 0.998 0.208 -0.673
C -0.048 0.122 0.224
O -0.387 1.242 0.884
O -2.812 0.338 -1.298
C 0.284 -1.009 1.177
C 1.414 -0.875 2.050
N 2.322 -0.720 2.748
N -0.495 -2.022 1.145
F -0.083 -2.962 2.076
H 0.709 2.177 -1.274
H -0.131 0.946 -2.249
H 1.639 1.115 -2.356
H -1.008 -0.144 -0.289
H -3.366 0.704 -0.589

Product (Å), -309 kJ/mol from the start
C 0.817 1.481 -1.544
O 0.933 0.375 -0.625
C 0.133 0.444 0.420
O -0.590 1.346 0.734
O -2.075 -0.350 -1.377
C 0.266 -0.817 1.249
C 1.389 -0.966 2.125
N 2.314 -1.035 2.817
N -0.675 -1.672 1.122
F -0.452 -2.750 1.962
H 1.006 2.416 -1.025
H -0.181 1.474 -1.970
H 1.568 1.297 -2.301
H -2.049 -1.177 -0.891
H -2.587 0.233 -0.814

Changing bonds at start, saddle and product (Å; atoms numbered as listed): C3–H14 1.09, 1.12, 3.02; O4–O5 1.45, 3.38, 3.09; O5–H14 2.33, 2.12, 0.96